Easiest reactions found, calculated (gas phase, electronic energies; products apart; ±3 kJ/mol)

reactant: C=C(O)[C@@H](C)[C@H](N)C(=C)C
product: C[C@@H]1C(=O)CC(C)(C)[C@H]1N
barrier: 189 kJ/mol
reaction energy: -118 kJ/mol

reactant: C=C(O)[C@@H](C)[C@H](N)C(=C)C
product: C[C@@H]1C(=O)CC[C@H](C)[C@H]1N
barrier: 208 kJ/mol
reaction energy: -124 kJ/mol

reactant: C=C(O)[C@@H](C)[C@H](N)C(=C)C
product: C=C1OC(C)(C)[C@@H](N)[C@@H]1C
barrier: 219 kJ/mol
reaction energy: -58 kJ/mol

reactant: C=C(O)[C@@H](C)[C@H](N)C(=C)C
product: C[C@H]1[C@H](N)[C@]2(C)CC[C@]12O
barrier: 352 kJ/mol
reaction energy: 36 kJ/mol

reactant: C=C(O)[C@@H](C)[C@H](N)C(=C)C
product: C=C=C(C)C(N)C(=C)C.O
barrier: 371 kJ/mol
reaction energy: 124 kJ/mol